Calculated reactions (gas phase, electronic energies; products apart; machine-learned potential)

COC(N)C([NH:1]C)=[NH:2]>>COC(N)/C(=[N:1]\C)[NH2:2]
broken N1-H3; formed N2-H3
activation energy 213 ± 2 kJ/mol, energy change 15 ± 2 kJ/mol

CNC(=N)[CH:1]([NH2:2])[O:3]C>>CNC(=N)[CH:1]=[NH:2].C[OH:3]
broken C1-O3, N2-H4; formed O3-H4
activation energy 241 ± 2 kJ/mol, energy change 64 ± 2 kJ/mol

CC1C(=[C:1](C)C)[O:2][N:3]1C>>CC1C(=[O:2])[C:1](C)(C)[N:3]1C
broken O2-N3; formed C1-N3
activation energy 119 ± 9 kJ/mol, energy change -178 ± 3 kJ/mol

N#C[C:1](=C=[C:2]1CC1)[S:3]C(F)=[O:4]>>N#C[C:1]#C[C:2]1([O:4]C(F)=[S:3])CC1
broken C1-S3; formed C2-O4
activation energy 165 ± 3 kJ/mol, energy change 38 ± 3 kJ/mol

N#CC(=C=[C:1]1[CH2:2][CH2:3]1)SC(=O)F>>N#CC(=C=[CH:1][CH:3]=[CH2:2])SC(=O)F
broken C1-C2, C3-H4; formed C1-H4
activation energy 330 ± 3 kJ/mol, energy change -68 ± 3 kJ/mol

CC1(C)CC[BH:1][C:2](=O)[CH2:3]1>>CC1(C)CC[BH-:1]([C:2]#[O+])[CH2:3]1
broken C2-C3; formed B1-C3
activation energy 47 ± 3 kJ/mol, energy change -46 ± 3 kJ/mol

CC1(C)CC[BH:1][C:2](=O)[CH2:3]1>>CC1(C)CC[BH2-:1][CH:3]1[C:2]#[O+]
broken B1-C2, C3-H4; formed B1-C3, B1-H4
activation energy 174 ± 3 kJ/mol, energy change 73 ± 3 kJ/mol

CC1([CH3:1])CC[BH:2][C:3](=O)C1>>CC1(C[CH:3]=O)CC[BH:2][CH2:1]1
broken C1-H4, B2-C3; formed C1-B2, C3-H4
activation energy 190 ± 3 kJ/mol, energy change 6 ± 3 kJ/mol

C[C:1]1(C)[CH2:2]CBC(=[O:3])[CH2:4]1>>C[C:1](C)=[CH:2]CBC([OH:3])=[CH2:4]
broken C1-C4, C2-H5; formed O3-H5
activation energy 270 ± 3 kJ/mol, energy change 66 ± 3 kJ/mol

CC1(C)CC[BH:1][C:2](=[O:3])C1>>CC1(C)CC[B:1]2[CH:2](C1)[O:3]2
broken B1-H4; formed B1-O3, C2-H4
activation energy 285 ± 3 kJ/mol, energy change -38 ± 3 kJ/mol